Isomers by computed energy, eV (electronic energies, gas phase; best shapes found; ±0.03 eV)

isomer,energy
CC[C@@]1(C=S)CC[C@@H](S)[SiH2]O1,0.00
CC[C@@]12CC[C@@](S)(O1)[SiH2]SC2,0.02
CC[C@@]1(C=S)CC[C@@]([SiH3])(S)O1,1.65
CCC(O)(C=S)C/C=C(/[SiH3])S,1.82
C/C=C(/C=S)CCC(O)([SiH3])S,1.92
CCC(O)(C=S)CCC([SiH3])=S,1.96
CCC(=C=S)CCC(O)([SiH3])S,2.27
CCC(O)(C=S)CCC(=[SiH2])S,2.79

---

isomer,energy
CC1CCC(=O)CN1,0.00
CC1=NCC(C)(O)C1,0.03
C=C1CNC(C)(C)O1,0.47
C=C(O)CCC(C)=N,0.64
C=C(O)CN=C(C)C,0.78
C=C(O)CNC(=C)C,0.98
C=C(C)N1CC1(C)O,1.44